Easiest reactions found, calculated (gas phase, no zero-point energy; reactants and products apart; closed-shell steps only)

Reactant: C1CSO1.O=C=NSC=O
Product: O=CS/N=C1/OCCSO1
Barrier: 54 ± 1 kcal/mol
Reaction energy: -20 ± 1 kcal/mol

---

Reactant: C1O[C@H]2OC[C@@H]12.NC1=CCC=C1
Product: NC1=C[C@@H]([C@]23OC[C@H]2CO3)CC1
Barrier: 48 ± 1 kcal/mol
Reaction energy: -29 ± 1 kcal/mol

Reactant: C1O[C@H]2OC[C@@H]12.NC1=CCC=C1
Product: NC1=C[C@@H]([C@]23CO[C@H]2OC3)CC1
Barrier: 53 ± 1 kcal/mol
Reaction energy: -24 ± 1 kcal/mol

Reactant: C1O[C@H]2OC[C@@H]12.NC1=CCC=C1
Product: N[C@@]12C=CC[C@@H]1[C@H]1OC[C@H]1CO2
Barrier: 59 ± 1 kcal/mol
Reaction energy: -43 ± 1 kcal/mol

Reactant: C1O[C@H]2OC[C@@H]12.NC1=CCC=C1
Product: NC1=C[C@@H]2C[C@H]1CO[C@@H]1OC[C@@H]12
Barrier: 64 ± 1 kcal/mol
Reaction energy: -41 ± 1 kcal/mol

---

Reactant: CNCC1CCCC1=O
Product: CNCC1CCC=C1O
Barrier: 78 ± 1 kcal/mol
Reaction energy: 13 ± 1 kcal/mol

Reactant: CNCC1CCCC1=O
Product: CNCC1=C(O)CCC1
Barrier: 79 ± 1 kcal/mol
Reaction energy: 7 ± 1 kcal/mol

Reactant: CNCC1CCCC1=O
Product: CNC/C=C/CCC=O
Barrier: 90 ± 1 kcal/mol
Reaction energy: 24 ± 1 kcal/mol

Reactant: CNCC1CCCC1=O
Product: C=CC(CNC)C(C)=O
Barrier: 93 ± 2 kcal/mol
Reaction energy: 19 ± 1 kcal/mol

Reactant: CNCC1CCCC1=O
Product: C=CC/C(O)=C\CNC
Barrier: 96 ± 2 kcal/mol
Reaction energy: 31 ± 1 kcal/mol

Reactant: CNCC1CCCC1=O
Product: C=NC.O=C1CCCC1
Barrier: 102 ± 1 kcal/mol
Reaction energy: 21 ± 1 kcal/mol

---

Reactant: C#CC(=C)N=O.CC(C)(Br)Br
Product: C#C/C(CCC(C)(Br)Br)=N/O
Barrier: 42 ± 1 kcal/mol
Reaction energy: -38 ± 1 kcal/mol

---

Reactant: O/N=C1\[C@@H](O)[C@@H](F)[C@@H]1CF
Product: N#C[C@@H](CF)[C@H](F)C=O.O
Barrier: 41 ± 1 kcal/mol
Reaction energy: -40 ± 1 kcal/mol

---

Reactant: C/C(NC(N)O)=C(/O)Cl
Product: CC(=N)C(O)Cl.NC=O
Barrier: 41 ± 1 kcal/mol
Reaction energy: -5 ± 1 kcal/mol

Reactant: C/C(NC(N)O)=C(/O)Cl
Product: C/C(NC=O)=C(/O)Cl.N
Barrier: 43 ± 1 kcal/mol
Reaction energy: -1 ± 1 kcal/mol

Reactant: C/C(NC(N)O)=C(/O)Cl
Product: C/C(N)=C(/O)Cl.NC=O
Barrier: 45 ± 1 kcal/mol
Reaction energy: 2 ± 1 kcal/mol

Reactant: C/C(NC(N)O)=C(/O)Cl
Product: CC(=N)C(O)Cl.N=CO
Barrier: 46 ± 1 kcal/mol
Reaction energy: 6 ± 1 kcal/mol

Reactant: C/C(NC(N)O)=C(/O)Cl
Product: C/C(NC=N)=C(/O)Cl.O
Barrier: 52 ± 1 kcal/mol
Reaction energy: 4 ± 1 kcal/mol

Reactant: C/C(NC(N)O)=C(/O)Cl
Product: CC(=C=O)NC(N)O.Cl
Barrier: 53 ± 1 kcal/mol
Reaction energy: 20 ± 1 kcal/mol

---

Reactant: C=C1SPS1
Product: C=C=S.P=S
Barrier: 49 ± 1 kcal/mol
Reaction energy: 37 ± 1 kcal/mol

Reactant: C=C1SPS1
Product: S=C1CPS1
Barrier: 55 ± 2 kcal/mol
Reaction energy: 0 ± 1 kcal/mol

---

Reactant: C1CC2(N1)NOCO2
Product: C=O.[O-]/[NH+]=C1\CCN1
Barrier: 27 ± 1 kcal/mol
Reaction energy: 36 ± 1 kcal/mol

Reactant: C1CC2(N1)NOCO2
Product: NCCC1=NOCO1
Barrier: 48 ± 1 kcal/mol
Reaction energy: -20 ± 1 kcal/mol

Reactant: C1CC2(N1)NOCO2
Product: CCNC1=NOCO1
Barrier: 65 ± 1 kcal/mol
Reaction energy: -20 ± 1 kcal/mol

Reactant: C1CC2(N1)NOCO2
Product: NOCOC1=NCC1
Barrier: 65 ± 1 kcal/mol
Reaction energy: 8 ± 1 kcal/mol

---

Reactant: C/C(O)=C(/C=O)CC(C)CS
Product: CC(=O)/C(=C\O)CC(C)CS
Barrier: 4 ± 1 kcal/mol
Reaction energy: 0 ± 1 kcal/mol

Reactant: C/C(O)=C(/C=O)CC(C)CS
Product: CC(=O)[C@@H](C=O)C[C@H](C)CS
Barrier: 61 ± 1 kcal/mol
Reaction energy: 5 ± 1 kcal/mol

---

Reactant: C=C(C)OC1CO1
Product: C=COCC(C)=O
Barrier: 57 ± 1 kcal/mol
Reaction energy: -20 ± 1 kcal/mol

Reactant: C=C(C)OC1CO1
Product: C=C(C)OCC=O
Barrier: 57 ± 1 kcal/mol
Reaction energy: -17 ± 1 kcal/mol

Reactant: C=C(C)OC1CO1
Product: C=C(C)OC(C)=O
Barrier: 64 ± 2 kcal/mol
Reaction energy: -40 ± 1 kcal/mol

Reactant: C=C(C)OC1CO1
Product: CC(=O)CC1CO1
Barrier: 75 ± 1 kcal/mol
Reaction energy: -16 ± 1 kcal/mol

Reactant: C=C(C)OC1CO1
Product: C#CC.OC1CO1
Barrier: 85 ± 1 kcal/mol
Reaction energy: 32 ± 1 kcal/mol

---

Reactant: CC(=O)[C@@H](Br)O[C@H](N)ON
Product: C/C(O)=C(/Br)OC(N)ON
Barrier: 68 ± 1 kcal/mol
Reaction energy: 10 ± 1 kcal/mol

Reactant: CC(=O)[C@@H](Br)O[C@H](N)ON
Product: C=C(O)[C@@H](Br)O[C@H](N)ON
Barrier: 75 ± 1 kcal/mol
Reaction energy: 14 ± 1 kcal/mol

---

Reactant: B[C@@H](OCC)[C@H](N)O
Product: BC(C=O)OCC.N
Barrier: 40 ± 1 kcal/mol
Reaction energy: 8 ± 1 kcal/mol

Reactant: B[C@@H](OCC)[C@H](N)O
Product: CC[BH2-]/[O+]=C/C(N)O
Barrier: 51 ± 1 kcal/mol
Reaction energy: -10 ± 1 kcal/mol

Reactant: B[C@@H](OCC)[C@H](N)O
Product: B[C@@H](O)[C@H](N)O.C=C
Barrier: 72 ± 1 kcal/mol
Reaction energy: 15 ± 1 kcal/mol